Isomers by computed energy, kcal/mol (gas phase, no zero-point energy; best shapes found; ±0.6 kcal/mol)

CC(=C=S)CC(C)Br  0
C[C@H]1C[C@@]1(C)C(=S)Br  3
C=CC/C(C)=C(/S)Br  5

CC(C)C(=O)C(=O)C#N  0
CC(C)=C(O)C(=O)C#N  0
C=CC/C(O)=C(/O)C#N  9
C=C(C)C(O)C(=O)C#N  10
C[C@H]1C[C@]1(O)C(=O)C#N  11

C=NC(CC)SS  0
C=CC(NC)SS  5
C=CC(NC)[SH]=S  23

BrC1=NCCCC1  0
Br/C=N\C1CCC1  24
C=NC1(Br)CCC1  26
C=NC1(CBr)CC1  31

CC/C=C(\C)P(C)O  0
C=C(CCC)P(C)O  2
CCCC1(C)OP1C  13
C=PC(C)(O)CCC  26

C=C(CCNC(N)=O)SC  0
C=C(C/C=N/C(N)O)SC  30
C=C(C/C=N\C(N)O)SC  32
C=C(CCN1OC1N)SC  72